Computed barriers for different R in [R]CC(=O)OC with hydrogen chloride (gas phase, no zero-point energy; reactants and products apart; lowest routes found; ±0.6 kcal/mol)

R = carboxymethyl: COC(=O)CCC(=O)O.Cl → CO.O=C(O)CCC(=O)Cl

| R | barrier (kcal/mol) | reaction energy (kcal/mol) |
|---|---|---|
| ethyl | 28 | 13 |
| chloro | 28 | 14 |
| H | 29 | 13 |
| fluoromethyl | 29 | 14 |
| trifluoromethyl | 31 | 15 |
| carboxymethyl | 32 | 14 |
| phenoxy | 32 | 13 |
| formyl | 34 | 15 |
| nitro | 35 | 16 |